Computed reactions and their energies (gas phase, electronic energies; relative to separate molecules; closed-shell steps only; ±0.5 kcal/mol)

reactant: C=C[C:1]#[N:2].CO[OH:3]
product: C=C[C:1](=[NH:2])[O:3]OC
bonds: broken O3–H4; formed C1–O3, N2–H4
reaction energy: -11.9 kcal/mol